Computed reactions and their energies (electronic energies, gas phase; reactants and products apart; closed-shell steps only; machine-learned potential)

From CC(C)=NO.CC=C=C(F)Cl

| product | reaction energy (kJ/mol) | kind |
|---|---|---|
| CC(/C=C(/F)Cl)C(C)(C)N=O | -94 ± 3 | addition |
| C/C=C/C(F)(Cl)C(C)(C)N=O | -111 ± 3 | addition |

From C=CN(C)SN(C)C#CCC

| product | reaction energy (kJ/mol) | kind |
|---|---|---|
| C=C1C(CC)[C]N(C)SN1C | -6 ± 3 |  |

From CC/C(=N/S)C(CF)C(=S)Br

| product | reaction energy (kJ/mol) | kind |
|---|---|---|
| CCC1=NS[C@@](S)(Br)[C@H]1CF | -72 ± 3 |  |
| Br.CC/C(=N/S)C(=C=S)CF | 86 ± 3 | loss of hydrogen bromide |
| C=C(C(=S)Br)/C(CC)=N\S.F | 33 ± 3 | loss of hydrogen fluoride |
| CCC(=N/S)/C(CF)=C(/S)Br | 13 ± 3 | [1,3] hydrogen shift |

From CC(=O)C(=O)C(C)[SiH3]

| product | reaction energy (kJ/mol) | kind |
|---|---|---|
| C/C=C(\O[SiH3])C(C)=O | -75 ± 2 | [1,3] shift of a group |
| C[C@@H]1O[SiH2][C@@H](C)C1=O | -135 ± 2 |  |
| C=C(O)C(=O)C(C)[SiH3] | 20 ± 2 | [1,3] hydrogen shift |

From CNCC(C)(N)N=S

| product | reaction energy (kJ/mol) | kind |
|---|---|---|
| CN1CC(C)(N)NS1 | -82 ± 9 |  |
| C/[NH+]=C/C(C)(N)N[S-] | 10 ± 9 | [1,3] hydrogen shift |

From C1=NOPC1.FC1C=CN1

| product | reaction energy (kJ/mol) | kind |
|---|---|---|
| F[C@@H]1N=C[C@@H]1[C@@H]1CPON1 | -79 ± 3 | addition |
| F[C@@H]1NC[C@@H]1P1CC=NO1 | -161 ± 3 | addition |
| F[C@@H]1N=C[C@H]1[C@H]1CPON1 | -78 ± 3 | addition |
| F[C@@H]1N=C[C@H]1N1CCPO1 | -64 ± 3 | addition |
| FC1=CC(N2CCPO2)N1 | -50 ± 3 | addition |

From C=C(CC)C1(Cl)CC1

| product | reaction energy (kJ/mol) | kind |
|---|---|---|
| C=C(CC)C(=C)CCl | -36 ± 2 |  |
| C=C(CC)C1=CC1.Cl | 158 ± 2 | loss of hydrogen chloride |

From N[C@@H]1NC[C@@](O)(Cl)[C@@]1(F)Cl

| product | reaction energy (kJ/mol) | kind |
|---|---|---|
| Cl.N[C@@H]1NCC(=O)[C@@]1(F)Cl | 46 ± 3 | loss of hydrogen chloride |
| N=C[C@](F)(Cl)[C@](O)(Cl)CN | 37 ± 3 |  |
| N.O[C@@]1(Cl)CN=C[C@]1(F)Cl | 56 ± 3 | loss of ammonia |